Calculated reactions, lowest barriers found (electronic energies, gas phase; reactants and products apart; ±3 kJ/mol)

Start: C[BH2-][O+]1CC1CC#N
  CBOC(C)CC#N   activation energy 163 kJ/mol, energy change -292 kJ/mol
  CBOCCCC#N   activation energy 175 kJ/mol, energy change -281 kJ/mol
  C=CCC#N.CBO   activation energy 193 kJ/mol, energy change -217 kJ/mol
  BOCC(C)CC#N   activation energy 219 kJ/mol, energy change -236 kJ/mol

Start: COC(C)(C(=O)Br)C(C)(C)[SiH3]
  Br.C=C(OC)C(C)(C)[SiH3].[C-]#[O+]   activation energy 153 kJ/mol, energy change 95 kJ/mol
  COC(C)(C=O)C(C)(C)[SiH2]Br   activation energy 168 kJ/mol, energy change -108 kJ/mol
  CO/C(C)=C(\Br)O[SiH2]C(C)C   activation energy 252 kJ/mol, energy change -55 kJ/mol
  C=C(C)[SiH3].CO/C(C)=C(/O)Br   activation energy 254 kJ/mol, energy change 171 kJ/mol

Start: C#CC(=C)Br.C=C/C(N)=C/C
  C#C[C@]1(Br)CC=C(N)[C@H](C)C1   activation energy 79 kJ/mol, energy change -187 kJ/mol  ([4+2] cycloaddition)
  C/C=C(\N)C1CC=C=C(Br)C1   activation energy 107 kJ/mol, energy change -72 kJ/mol  ([4+2] cycloaddition)
  C#CC(C)(Br)C(N)(C=C)C=C   activation energy 137 kJ/mol, energy change -61 kJ/mol  (addition)
  C=C=C(Br)CN/C(C=C)=C\C   activation energy 172 kJ/mol, energy change -71 kJ/mol  (addition)
  C#CC(Br)CN/C(C=C)=C\C   activation energy 197 kJ/mol, energy change -68 kJ/mol  (addition)
  C#CC(C)(Br)N/C(C=C)=C\C   activation energy 247 kJ/mol, energy change -78 kJ/mol  (addition)

Start: C=CC1CN1O.OC1CCO1
  ON1C[C@H]1CCO[C@H]1CCO1   activation energy 227 kJ/mol, energy change -70 kJ/mol  (addition)